Calculated reactions, lowest barriers found (gas phase, no zero-point energy; reactants and products apart; closed-shell steps only)

C=P.OB(O)C1CO1

| product | barrier (kcal/mol) | reaction energy (kcal/mol) | kind |
|---|---|---|---|
| CPOB(O)C1CO1 | 33 ± 1 | -33 ± 1 | addition |
| OB(O)C1COPC1 | 55 ± 2 | -64 ± 1 |  |

C=P.OC1CO1

| product | barrier (kcal/mol) | reaction energy (kcal/mol) | kind |
|---|---|---|---|
| CPOC1CO1 | 30 ± 1 | -35 ± 1 | addition |
| PCOC1CO1 | 43 ± 1 | -13 ± 1 | addition |
| C=[PH]1CC(O)O1 | 44 ± 1 | -35 ± 1 |  |

C=P.c1ccc(OC2CO2)cc1

| product | barrier (kcal/mol) | reaction energy (kcal/mol) | kind |
|---|---|---|---|
| C1=C[C@H]2CP[C@@H]1C=C2O[C@@H]1CO1 | 19 ± 1 | -8 ± 1 | [4+2] cycloaddition |
| C1=C[C@@]2(O[C@H]3CO3)C=C[C@@H]1CP2 | 22 ± 1 | -3 ± 1 | [4+2] cycloaddition |
| C1=C[C@H]2CP[C@@H]1C=C2O[C@H]1CO1 | 22 ± 1 | -8 ± 1 | [4+2] cycloaddition |
| C1=C[C@@]2(O[C@H]3CO3)C=C[C@@H]1PC2 | 22 ± 1 | -6 ± 1 | [4+2] cycloaddition |
| C=P[C@H]1C=CC=C(O[C@@H]2CO2)C1 | 45 ± 1 | 5 ± 1 | addition |
| C=P[C@H]1CC=CC=C1O[C@@H]1CO1 | 46 ± 1 | 6 ± 1 | addition |
| C=P[C@H]1CC=CC=C1O[C@H]1CO1 | 49 ± 1 | 5 ± 1 | addition |
| C=P[C@H]1C=CC=C[C@@H]1O[C@@H]1CO1 | 55 ± 1 | 9 ± 1 | addition |

C=P.FC(F)(F)OC1CO1

| product | barrier (kcal/mol) | reaction energy (kcal/mol) | kind |
|---|---|---|---|
| C=[PH](CC=O)OC(F)(F)F | 23 ± 1 | -40 ± 1 |  |

CC(=O)NC1CO1.P

| product | barrier (kcal/mol) | reaction energy (kcal/mol) | kind |
|---|---|---|---|
| CC(=O)NC1CO[PH3]1 | 41 ± 1 | -11 ± 1 |  |
| C[C@](O)(P)N[C@H]1CO1 | 50 ± 1 | 3 ± 1 | addition |
| C[C@H](N[C@H]1CO1)OP | 68 ± 1 | -3 ± 1 | addition |
| C[C@H](N[C@@H]1CO1)OP | 69 ± 1 | -3 ± 1 | addition |
| CC=O.PNC1CO1 | 72 ± 1 | 13 ± 1 |  |

COC(=O)C1CO1.P

| product | barrier (kcal/mol) | reaction energy (kcal/mol) | kind |
|---|---|---|---|
| CO[C@](O)(P)[C@@H]1CO1 | 53 ± 1 | 4 ± 1 | addition |
| CO[C@](O)(P)[C@H]1CO1 | 53 ± 1 | 2 ± 1 | addition |
| CO.O=C(P)C1CO1 | 61 ± 1 | 13 ± 1 |  |
| CO[C@H](OP)[C@@H]1CO1 | 67 ± 1 | 0 ± 1 | addition |
| CO[C@H](OP)[C@H]1CO1 | 72 ± 1 | -2 ± 1 | addition |
| COP.O=CC1CO1 | 73 ± 1 | 10 ± 1 |  |

CC(C)(C)C1CO1.P

| product | barrier (kcal/mol) | reaction energy (kcal/mol) | kind |
|---|---|---|---|
| CC(OP)C(C)(C)C | 75 ± 2 | -43 ± 1 |  |

COCC1CO1.P

| product | barrier (kcal/mol) | reaction energy (kcal/mol) | kind |
|---|---|---|---|
| COCC(P)CO | 59 ± 2 | -37 ± 1 |  |

N#CC1CO1.P

| product | barrier (kcal/mol) | reaction energy (kcal/mol) | kind |
|---|---|---|---|
| N=C(P)C1CO1 | 53 ± 1 | -11 ± 1 | addition |
| CC(C#N)OP | 68 ± 2 | -45 ± 1 |  |

FC(F)(F)OC1CO1.P

| product | barrier (kcal/mol) | reaction energy (kcal/mol) | kind |
|---|---|---|---|
| FC(F)(F)OC1C[PH3]O1 | 46 ± 1 | -20 ± 1 |  |
| CC(OP)OC(F)(F)F | 64 ± 2 | -46 ± 1 |  |

C1CC1C1CO1.P

| product | barrier (kcal/mol) | reaction energy (kcal/mol) | kind |
|---|---|---|---|
| OCC(P)C1CC1 | 52 ± 2 | -33 ± 1 |  |
| CC(OP)C1CC1 | 65 ± 2 | -43 ± 1 |  |

P.c1ccc(CC2CO2)cc1

| product | barrier (kcal/mol) | reaction energy (kcal/mol) | kind |
|---|---|---|---|
| c1ccc(CC2C[PH3]O2)cc1 | 53 ± 1 | -14 ± 1 |  |
| P[C@H]1C=CC=C(C[C@@H]2CO2)C1 | 57 ± 2 | 9 ± 1 | addition |
| P[C@H]1CC=CC=C1C[C@H]1CO1 | 57 ± 2 | 8 ± 1 | addition |
| P[C@H]1CC=CC=C1C[C@@H]1CO1 | 57 ± 2 | 10 ± 1 | addition |
| P[C@H]1C=C(C[C@@H]2CO2)C=CC1 | 58 ± 2 | 9 ± 1 | addition |
| P[C@H]1C=CC=C[C@@H]1C[C@H]1CO1 | 59 ± 2 | 11 ± 1 | addition |